[1,5] shift of a group: 6 computed examples (gas phase, electronic energies; closed-shell steps only; from a machine-learned potential)

(reaction energy, barrier; eV)
B/C(=C/F)C1=CN1O → B/C(=C1C=N\1)C(O)F: -2.40 ± 0.02, 1.32 ± 0.02
C#CN(C)C1=CC1 → C=C1C=C[C]N1C: -2.01 ± 0.02, 1.85 ± 0.03
C#CC1=C=C(OC)SCC1 → COC#CC1=C=CSCC1: 0.48 ± 0.03, 2.26 ± 0.04
C=C/N=C1/CCC=CN1N → NC/C=N\C1=NC=CCC1: -0.89 ± 0.03, 2.41 ± 0.09
CC/N=N\C#CO → C=NN=C=C(C)O: -0.97 ± 0.02, 2.99 ± 0.02
Clc1ccc([SiH2]OCBr)cc1 → ClC1=CC=C=CC1[SiH2]OCBr: 3.38 ± 0.04, 4.13 ± 0.03